Isomers, calculated energies in kJ/mol (gas phase, no zero-point energy; best shapes found; ±1.4 kJ/mol)

C=C(C)/C=C\C(=C)O < CC1=C/C(=C(/C)O)C1 < C=C(C)C=C=C(C)O < CC(=O)C1=CC1(C)C < CC/C(C)=C\C#CO
0, 25, 46, 90, 95

C=C(OC)/C(Br)=C/C < C=C(OC)/C(Br)=C\C < COC1=C(Br)C(C)C1
0, 12, 26